Partners for CS/C=C\N(C)C: lowest computed barriers found (gas phase, electronic energies; relative to separate molecules; products in contact; closed-shell steps only; ±0.7 kcal/mol)

| partner | products | barrier (kcal/mol) | reaction energy (kcal/mol) |
|---|---|---|---|
| phosphoric acid | CSCC=[N+](C)C.O=P([O-])(O)O | 0.6 | -8.6 |
| hydrogen chloride | CSCC(Cl)N(C)C | 3.3 | -21.1 |
| 1,3-butadiene | CS[C@H]1CC=CC[C@H]1N(C)C | 25.3 | -37.0 |
| imidazole | CS[C@H]1[C@@H](N(C)C)[C@H]2N=C[C@@H]1N2 | 32.9 | -1.1 |
| hydroxylamine | CSCC(NO)N(C)C | 45.5 | -19.3 |
| hydrazine | CSCC(NN)N(C)C | 51.6 | -17.4 |